Addition, calculated barrier and reaction energy (gas phase, no zero-point energy; relative to separate molecules; closed-shell steps only; ±0.8 kcal/mol)

barrier, reaction energy in kcal/mol
NC1=CCC=C1.O=C1[C@H]2S[C@@]12F | [NH2+]=C1C=CC[C@H]1[C@@]1([O-])[C@H]2S[C@]21F | 0.2 | -2.5
C/C=C/NCC.S=CBr | CC/N=C\C(C)SCBr | 19.4 | -24.6
C/C(O)=C(\C)F.S=C1NCCS1 | C/C(F)=C(\C)OC1(S)NCCS1 | 42.0 | 10.6
CC(=O)COS(C)(=O)=O.O | CC(=O)COS(C)(=O)(O)O | 46.0 | 39.2
C/C(Cl)=C(/N)Br.C1=NOCC1 | C/C(Cl)=C(\Br)NC1CCON1 | 50.1 | -3.9
CC(=O)O.CS(=O)(=O)OCc1ccco1 | C=S(=O)(OCc1ccco1)OC(C)(O)O | 50.9 | 48.6
CS/C(S)=C\Cl.N=CSO | CS[C@H](S)[C@H](Cl)OSC=N | 52.1 | -14.0
C#N.CS(=O)(=O)OCc1ccc([N+](=O)[O-])cc1 | C=S(=O)(OC=N)OCc1ccc([N+](=O)[O-])cc1 | 57.1 | 44.5
C#N.CS(=O)(=O)OCC#N | C=S(=O)(OC=N)OCC#N | 58.3 | 46.8